Calculated reaction energies (gas phase, electronic energies; relative to the pair in contact; products in contact; machine-learned potential, ±0.6 kcal/mol)

{
  "reactant": "N#CCC1CS1.[CH2-]C#N",
  "reactions_kcal_mol": [
    {
      "product": "CC#N.N#C/C=C/C[S-]",
      "reaction_energy": -30
    },
    {
      "product": "C=CCC#N.N#CC[S-]",
      "reaction_energy": -25
    },
    {
      "product": "CC#N.N#CC[C-]1CS1",
      "reaction_energy": 7,
      "type": "hydrogen transfer between molecules"
    },
    {
      "product": "CC#N.N#CCC1[CH-]S1",
      "reaction_energy": 10,
      "type": "hydrogen transfer between molecules"
    },
    {
      "product": "N#CCC(C[S-])CC#N",
      "reaction_energy": -46
    },
    {
      "product": "N#CC/N=[C-]\\CC1CS1",
      "reaction_energy": 24,
      "type": "addition"
    }
  ]
}
{
  "reactant": "C#CC1CS1.C[O-]",
  "reactions_kcal_mol": [
    {
      "product": "C#CC1[CH-]S1.CO",
      "reaction_energy": 3,
      "type": "hydrogen transfer between molecules"
    },
    {
      "product": "C#CC=C.CO[S-]",
      "reaction_energy": -4
    },
    {
      "product": "C#CC(C[S-])OC",
      "reaction_energy": -29
    }
  ]
}
{
  "reactant": "NC(=O)C1CS1.[Br-]",
  "reactions_kcal_mol": [
    {
      "product": "NC(=O)C([S-])CBr",
      "reaction_energy": 17
    },
    {
      "product": "C=CC(N)=O.[S-]Br",
      "reaction_energy": 23
    }
  ]
}
{
  "reactant": "C1CC1C1CS1.[OH-]",
  "reactions_kcal_mol": [
    {
      "product": "OCC([S-])C1CC1",
      "reaction_energy": -38
    },
    {
      "product": "O.[CH-]1SC1C1CC1",
      "reaction_energy": 6,
      "type": "hydrogen transfer between molecules"
    },
    {
      "product": "OC(C[S-])C1CC1",
      "reaction_energy": -37
    }
  ]
}